[R]C=O with pyridine ([4+2] cycloaddition): computed barriers for 5 substituents R (gas phase, electronic energies; relative to separate molecules; lowest routes found; machine-learned potential, ±0.8 kcal/mol)

R = fluoro: O=CF.c1ccncc1 → F[C@H]1O[C@H]2C=C[C@@H]1N=C2

R,barrier / kcal/mol,reaction energy / kcal/mol
2-hydroxyethyl,42,+16
cyclopropyl,39,+19
dimethylphosphino,36,+16
H,34,+12
fluoro,44,+25